Calculated reactions, lowest barriers found (gas phase, no zero-point energy; relative to separate molecules; products apart, ions in contact)

product, barrier, reaction energy (kJ/mol)

Reactions of CCC(C)(Br)C1CNC1
Br.C=C(CC)C1CNC1	192 ± 3	+98 ± 3
Br.CCC(C)=C1CNC1	201 ± 3	+96 ± 3
CC/C(C)=C\CNCBr	238 ± 9	-29 ± 3
CCC(C)=C1C[NH2+]C1.[Br-]	294 ± 3	+19 ± 3
C=C.CC(Br)C1CNC1	466 ± 3	+114 ± 3

Reactions of C=C1[C@H]2N[C@@]12C.CC(=S)SN
C=C(SN)S[C@@]1(C)[C@H]2N[C@]21C	166 ± 3	-90 ± 3

Reactions of N/C(=C1/N=C=CO1)C(F)F
C#C/N=C(\[O-])C(=[NH2+])C(F)F	68 ± 9	-76 ± 9
NC(=C(F)F)c1[nH+][c-]co1	170 ± 9	-58 ± 9
N=C(C1=N[C]CO1)C(F)F	268 ± 9	-9 ± 9

Reactions of O=CC#COCO
C=O.O=C=CC=O	87 ± 1	-84 ± 1
O=C=C(C=O)CO	167 ± 1	-174 ± 1
O=C=C=COCO	180 ± 1	-70 ± 1
C#CC(=O)OCO	255 ± 1	-108 ± 1

Reactions of O=C=C(OC(Br)=C=S)C1CN1
O=C=C1OC(Br)=C([S-])[NH+]2CC12	30 ± 3	-21 ± 3
O=C(Br)C#[S+].[O-]C#CC1CN1	121 ± 3	+117 ± 9
C1=NC1.OC#COC(Br)=C=S	293 ± 3	+292 ± 3

Reactions of C=C1N=N1.CC1CS1
C=C1NN1S/C=C/C	151 ± 2	-42 ± 2
C=CCSN1NC1=C	175 ± 3	-30 ± 2
C(CC1CS1)C1=NN1	202 ± 9	-104 ± 2
CC1CN2N=C2CS1	206 ± 2	-140 ± 2
CC1=NN1C1(C)CS1	224 ± 9	-116 ± 2
C=CCSN1N=C1C	237 ± 9	-54 ± 2